Loss of acetaldehyde, calculated (electronic energies, gas phase; products apart; closed-shell steps only; machine-learned potential, ±3 kJ/mol)

(reaction energy, barrier; kJ/mol)
C=COC(S)/C(F)=N/O → CC=O.O/N=C(\F)C=S: 1, 137
C=C(C)N(CO[SiH3])OCC → CC(C)=NCO[SiH3].CC=O: -132, 149
C[BH-](C)[NH2+]C=O → CBN.CC=O: -55, 168
C=C(CC)N(C)C(C)O → CC/C(C)=N/C.CC=O: 35, 177
C=C(CC)N(C)C(C)O → C=C(CC)NC.CC=O: 49, 184
C[C@H](N)[C@H](C(=O)O)[C@H](C)O → CC(N)C=C(O)O.CC=O: 138, 192
C=COC(=C)OC(=S)CC → C#COC(=S)CC.CC=O: 145, 299
CCN(C)N(CF)C(C)=O → CC=O.CCN(C)/N=C/F: 138, 386
C[C@H](O)C[C@@H]1OCNC1=O → CC1OCNC1=O.CC=O: 63, 389
C/C=C(\C)[C@H](N)[C@H](C)O → C/C=C(\C)CN.CC=O: 64, 390
CC(C)/C(S)=C(\N)C(C)O → CC(C)/C(S)=C\N.CC=O: 68, 430
C[C@H]1N[C@H](C)[C@@H](C)O1 → C/C=N/CC.CC=O: 100, 443